Ring closure (ring of 4), calculated (gas phase, electronic energies; closed-shell steps only; ±2 kJ/mol)

(reaction energy; kJ/mol)
- NC/C(F)=C\C=O → NCC1(F)C=CO1: 85
- C[N+]1=C=[N+](C)C(N([O-])[O-])=C1 → CN1[C]N(C)C2O[N+]([O-])=C21: 213
- C=NC(O)=C=S → OC1=NCC1=S: -62
- C=C(/N=C/O)/C(Cl)=C/C → C/C=C(\Cl)C1=NC(O)C1: 54
- C=C(C)C(=C)/C(=C\O)CC → C=C(C)C1=C(CC)C(O)C1: 23
- C=C(C=O)N=N → O=CC1=NNC1: 18
- C=C(F)C(=S)C(C)=O → CC(=O)C1=C(F)CS1: 0
- O=N/C(CCl)=C(/Cl)NCO → OCNC1(Cl)ON=C1CCl: 29
- C/C=C/C1=CCSC1 → C[C@H]1C=C2CSC[C@@H]21: 83
- C=C/C(=C/CC)CS → CCC1CC=C1CS: 36
- CC=C=C(N)N(C)N=S → C/C=C1\C(N)=[N+](C)N1[S-]: 51
- C=C1C(=S)CCN1O → ON1CCC2=C1CS2: 85